Reactions found by calculation (gas phase, no zero-point energy; from a machine-learned potential)

C=NC1=C[O:1][CH:2]1[SiH3]>>C=N/C(C=[O:1])=[CH:2]/[SiH3]
broken O1-C2
energy change -28 ± 1 kcal/mol   Ea = 26 ± 1 kcal/mol

C=NC1=C[O:1][CH:2]1[SiH3]>>C=N/C(C=[O:1])=[CH:2]\[SiH3]
broken O1-C2
energy change -28 ± 1 kcal/mol   Ea = 27 ± 1 kcal/mol

C=N[C:1]1=[CH:2]OC1[SiH3:3]>>C=N[C@@:1]12[C@@H](O[CH2:2]1)[SiH2:3]2
broken Si3-H4; formed C1-Si3, C2-H4
energy change 15 ± 1 kcal/mol   Ea = 60 ± 1 kcal/mol

N(C1=[CH:2]OC1[SiH3:3])=[CH2:1]>>N(=C1\[C@H]2O[C@@H:2]1[SiH2:3]2)/[CH3:1]
broken Si3-H4; formed C1-H4, C2-Si3
energy change 14 ± 1 kcal/mol   Ea = 62 ± 1 kcal/mol

C=N[C:1]1=COC1[SiH3:2]>>C=N[C@@H:1]1C=[O+][C@H]1[SiH2-:2]
broken Si2-H3; formed C1-H3
energy change 56 ± 2 kcal/mol   Ea = 64 ± 1 kcal/mol